Loss of hydrogen cyanide, calculated barrier (electronic energies, gas phase; closed-shell steps only; from a machine-learned potential)

barrier in kJ/mol
- C=NN(C=C1CC1)CCl → C#N.ClCNC=C1CC1: 276 ± 3
- CCCP(C)CC(C)SC#N → C#N.CCCP(C)CC(C)=S: 359 ± 9
- C[C@]1(C=N)[C@H]2C[C@]21C → C#N.CC1=CCC1C: 203 ± 2
- C=NNCCl → C#N.NCCl: 270 ± 2
- C=NNC(CC)=C(C)C → C#N.CCC(N)=C(C)C: 258 ± 3
- C/N=C(/N=N)N(C)C#N → C#N.C=N/C(N=N)=N/C: 217 ± 3
- C=NN(C=C1CC1)CCl → C#N.ClC/N=C/C1CC1: 145 ± 3
- C=NOC(F)CC(=O)C=O → C#N.O=CC(=O)CC(O)F: 230 ± 3
- C=NNC(CC)=C(C)C → C#N.CCC(=N)C(C)C: 144 ± 3
- N#CC1(F)C=CC1 → C#N.FC1=CC=C1: 390 ± 2
- C=NC1C=COC(C)(C)O1 → C#N.CC1(C)OC=CCO1: 211 ± 3
- CC(F)CCC=N → C#N.CCC(C)F: 434 ± 2